Calculated reactions, lowest barriers found (gas phase, electronic energies; relative to the pair in contact; products in contact; from a machine-learned potential, ±0.6 kcal/mol)

reaction, barrier, reaction energy (kcal/mol)
C=[N+]([O-])O.O/C=C\[S-]>>C=[N+]([O-])[O-].OCC=S,23,13
C=[N+]([O-])O.O/C=C\[S-]>>O[C@H]1CN(O)O[C@H]1[S-],30,-14